Lowest calculated barriers found (electronic energies, gas phase; relative to the pair in contact; products in contact; machine-learned potential)

**C#CC#CC.C=C[O-]**
- C=CO.[C-]#CC#CC: Ea = 6 ± 1 kJ/mol; reaction energy 1 ± 1 kJ/mol  (hydrogen transfer between molecules)
- C#C/[C-]=C(/C)OC=C: Ea = 64 ± 1 kJ/mol; reaction energy 24 ± 2 kJ/mol  (addition)
- C=COC=C=C=[C-]C: Ea = 83 ± 1 kJ/mol; reaction energy 37 ± 2 kJ/mol  (addition)
- [CH-]=C(C#CC)OC=C: Ea = 114 ± 1 kJ/mol; reaction energy 95 ± 2 kJ/mol  (addition)
- C#C/C(=[C-]/C)OC=C: Ea = 117 ± 2 kJ/mol; reaction energy 102 ± 2 kJ/mol  (addition)

* * *

**C#CC(F)(F)F.CC(=O)[O-]**
- CC(=O)O.[C-]#CC(F)(F)F: Ea = 11 ± 3 kJ/mol; reaction energy 8 ± 3 kJ/mol  (hydrogen transfer between molecules)
- CC(=O)O/C=[C-]/C(F)(F)F: Ea = 99 ± 3 kJ/mol; reaction energy 31 ± 3 kJ/mol  (addition)
- [CH-]=C(OC(C)=O)C(F)(F)F: Ea = 104 ± 3 kJ/mol; reaction energy 89 ± 3 kJ/mol  (addition)

* * *

**C#CCCl.CC(=O)[O-]**
- C#CCOC(C)=O.[Cl-]: Ea = 59 ± 2 kJ/mol; reaction energy -45 ± 2 kJ/mol  (substitution at carbon)
- CC(=O)O/C=[C-]\CCl: Ea = 94 ± 2 kJ/mol; reaction energy 85 ± 2 kJ/mol  (addition)
- [CH-]=C(CCl)OC(C)=O: Ea = 109 ± 2 kJ/mol; reaction energy 107 ± 2 kJ/mol  (addition)